Computed reactions and their energies (gas phase, no zero-point energy; reactants and products apart; closed-shell steps only)

reaction, reaction energy (kcal/mol)
C=CCC(=N)N.CC1=CON1Cl>>CC1=NO[C@@H]1[C@H](CCl)CC(=N)N,-64.8 ± 0.9
C=CCC(=N)N.CC1=CON1Cl>>C=CCC(N)(N)C1ON(Cl)C1=C,-11.7 ± 0.8
C=NCOC[SiH](C)S>>C[SiH]1COCN1CS,-4.5 ± 0.6
C=NCOC[SiH](C)S>>CN1COC[Si]1(C)S,-33.2 ± 0.6
C=NCOC[SiH](C)S>>C=NC.C[SiH](S)C=O,13.2 ± 0.6
C=NCOC[SiH](C)S>>C.C=NCOC[SiH]=S,27.0 ± 0.6
C=NCOC[SiH](C)S>>C=NCO[Si](C)(C)S,-49.4 ± 0.6
C=C/C=N\F>>FCC1C=N1,-9.4 ± 0.3
C=C/C=N\F>>C=CC(=N)F,-46.9 ± 0.3
C=C/C=N\F>>C#N.C=CF,-24.2 ± 0.3
C=C/C=N\F>>FN1C=CC1,24.7 ± 0.3
BrC#CC1CS1.FC1C=CS1>>F[C@@H]1S[C@H]2SCC=C=C(Br)[C@H]21,-45.5 ± 0.8
C[C@@H]1C=NN(CN)C[C@]1(N)F>>CC1C=NN(CN)CC1=N.F,16.0 ± 0.8
Fc1ccc(/C=C/C=N\[SiH3])cc1>>Fc1ccc(/C=C/[CH-][NH+]=[SiH2])cc1,24.6 ± 0.9